Lowest calculated barriers found (gas phase, electronic energies; relative to separate molecules; products apart, ions in contact; ±0.6 kcal/mol)

From CN(C)/C=C/C(N)=O.[SiH4]

| product | reaction energy (kcal/mol) | barrier (kcal/mol) |
|---|---|---|
| CN(C)C/C=C(/N)O[SiH3] | -19.3 | 29.4 |
| CN(C)/C=C/C(N)O[SiH3] | -18.7 | 33.2 |
| CN(C)C([SiH3])/C=C(/N)O | +1.1 | 40.3 |
| CN(C)CC([SiH3])C(N)=O | -22.8 | 43.2 |
| C[N+](C)([SiH3])[CH-]CC(N)=O | +43.9 | 47.6 |

From CN(C)/C=C/N.S

| product | reaction energy (kcal/mol) | barrier (kcal/mol) |
|---|---|---|
| CN(C)C(S)CN | -18.2 | 21.6 |
| CN(C)CC(N)S | -18.9 | 34.0 |

From CN(C)/C=C\Cl.CS

| product | reaction energy (kcal/mol) | barrier (kcal/mol) |
|---|---|---|
| CSC(CCl)N(C)C | -22.6 | 27.1 |
| C[NH+](C)/C=C\CS.[Cl-] | -19.9 | 69.0 |

From O=C=CC(F)F.c1c[nH]cn1

| product | reaction energy (kcal/mol) | barrier (kcal/mol) |
|---|---|---|
| FC(F)/C=C1\O[C@@H]2N=C[C@H]1N2 | +8.5 | 20.4 |
| O=C1[C@@H]2N=C[C@@H](N2)[C@H]1C(F)F | -6.2 | 34.6 |
| O=C(CC(F)F)C1C=NC=N1 | -11.7 | 43.3 |
| O=C(CC(F)F)c1cnc[nH]1 | -36.7 | 45.2 |
| FC(F)C#COC1CN=CN1 | +34.2 | 50.3 |
| FC(F)C#COC1CNC=N1 | +35.3 | 51.0 |
| O/C(=C\C(F)F)n1ccnc1 | -16.0 | 52.3 |

From C=CC(=C=O)C(C)(O)C(C)C

| product | reaction energy (kcal/mol) | barrier (kcal/mol) |
|---|---|---|
| CC(C)C(C)(O)C1=CCC1=O | -2.2 | 28.8 |
| C=CC=C=O.CC(=O)C(C)C | +8.4 | 60.5 |
| C=C(O)C(C)C.C=CC#CO | +50.9 | 60.6 |
| C=CC(=C=O)C(=C)C(C)C.O | +13.2 | 63.8 |
| C.C=CC(=C=O)C(=O)C(C)C | +1.3 | 85.7 |

From N#CC=C=O.c1cc[nH]c1

| product | reaction energy (kcal/mol) | barrier (kcal/mol) |
|---|---|---|
| N#C/C=C1\O[C@@H]2C=C[C@H]1N2 | +5.9 | 13.6 |
| N#CCC(=O)C1C=CC=N1 | -12.4 | 30.2 |